Easiest reactions found, calculated (gas phase, electronic energies; relative to separate molecules; products apart, ions in contact; closed-shell steps only)

From C/C(P)=C/NN.O=C=C1C=NO1
* C[C@@](P)(/C=N/N)[C@@H]1NOC1=C=O, Ea = 1.12 ± 0.04 eV; reaction energy -0.86 ± 0.04 eV  (addition)
* C=C(P)C(NN)N1CC(=C=O)O1, Ea = 1.60 ± 0.04 eV; reaction energy -0.19 ± 0.04 eV  (addition)
From CC1=C=NN(C)C1
* C/N=C/C(C)C#N, Ea = 0.70 ± 0.02 eV; reaction energy -3.40 ± 0.02 eV
* CN1CC1(C)C#N, Ea = 0.84 ± 0.09 eV; reaction energy -2.74 ± 0.02 eV  ([1,3] shift of a group)
From C[C@@H](NCO)[C@@H](O)NN
* C[C@@H](NCO)[C@@H]([O-])[NH2+]N, Ea = 1.61 ± 0.03 eV; reaction energy 0.77 ± 0.03 eV  ([1,3] hydrogen shift)
* C=N[C@H](C)[C@@H](O)NN.O, Ea = 2.56 ± 0.03 eV; reaction energy 0.62 ± 0.03 eV  (loss of water)
* CC(/C=N\N)NCO.O, Ea = 2.64 ± 0.03 eV; reaction energy 0.46 ± 0.03 eV  (loss of water)
From CONC1(C)POCS1
* CO/N=C(\C)POCS, Ea = 1.60 ± 0.03 eV; reaction energy 0.20 ± 0.03 eV
* C=S.CON/C(C)=[PH+]\[O-], Ea = 1.62 ± 0.03 eV; reaction energy 1.90 ± 0.03 eV  (retro-[3+2] cycloaddition)
* CON/C(C)=P\OCS, Ea = 2.02 ± 0.03 eV; reaction energy 0.55 ± 0.03 eV
* CO/N=C(/C)POCS, Ea = 2.25 ± 0.03 eV; reaction energy 0.19 ± 0.03 eV
* COC1(C)NSCOP1, Ea = 2.33 ± 0.03 eV; reaction energy -0.97 ± 0.03 eV
* COPOCSC(C)=N, Ea = 2.35 ± 0.03 eV; reaction energy -1.91 ± 0.03 eV
* COSCOPC(C)=N, Ea = 2.69 ± 0.09 eV; reaction energy -0.29 ± 0.03 eV
* CNC1(OC)POCS1, Ea = 3.75 ± 0.03 eV; reaction energy -1.03 ± 0.03 eV
From CC(CO)OCl.C[SiH2]C#CO
* CC(CO)OCl.C[SiH2]C=C=O, Ea = 1.38 ± 0.03 eV; reaction energy -1.33 ± 0.03 eV  (hydrogen shift, carried by another molecule)
* C[SiH2]/C=C(\O)OCC(C)OCl, Ea = 1.71 ± 0.03 eV; reaction energy -1.71 ± 0.03 eV  (addition)
* C[SiH2]/C(OC(C)CO)=C(\O)Cl, Ea = 1.78 ± 0.03 eV; reaction energy -2.86 ± 0.03 eV
* C[C@@H](CO)O[Si@@H](C)C#CO.Cl, Ea = 2.05 ± 0.09 eV; reaction energy -3.52 ± 0.03 eV
* C[SiH2][C@@H]([C]O)OC[C@H](C)OCl, Ea = 2.42 ± 0.03 eV; reaction energy 0.60 ± 0.03 eV  (addition)
From N=C(CF)N=O.ON1NN1
* N/C(CF)=N/[O-].ON1N=[NH+]1, Ea = 1.35 ± 0.09 eV; reaction energy 0.65 ± 0.09 eV  (hydrogen transfer between molecules)
* O/N=C(/CF)NON1NN1, Ea = 1.73 ± 0.09 eV; reaction energy 0.07 ± 0.09 eV  (addition)
From CN1C=CC(C)(NP)N1
* CC(/C=C\N(C)[NH-])=[NH+]\P, Ea = 1.68 ± 0.03 eV; reaction energy 0.66 ± 0.03 eV  (ring opening)
* Cc1ccn(C)n1.NP, Ea = 1.72 ± 0.03 eV; reaction energy -0.85 ± 0.03 eV
* C=N/C=C\C(C)(N)NP, Ea = 3.05 ± 0.03 eV; reaction energy -0.36 ± 0.03 eV
* C.Cn1ccc(NP)n1, Ea = 3.36 ± 0.03 eV; reaction energy -0.89 ± 0.03 eV  (loss of methane)
From COCN.P[C@@]12C[C@@H]1CO2
* COCN[C@]1(P)C[C@@H]1CO, Ea = 2.54 ± 0.03 eV; reaction energy -1.33 ± 0.03 eV